Computed reactions and their energies (gas phase, no zero-point energy; reactants and products apart; from a machine-learned potential, ±0.8 kcal/mol)

CCN=[C:1]=[C:2](N)CC(C)C[CH3:3] → CC/N=[CH:1]\[C@:2]1(N)C[C@H](C)C[CH2:3]1 (rearrangement): broken C3–H4; formed C1–H4, C2–C3; ΔE -19.2 kcal/mol

CCN=[C:1]=[C:2](N)CC(C)[CH2:3]C → CC/N=[CH:1]/[C@@:2]1(N)C[C@H](C)[C@H:3]1C (rearrangement): broken C3–H4; formed C1–H4, C2–C3; ΔE -10.3 kcal/mol

CCN=[C:1]=C(CC(C)CC)[NH2:2] → CC/N=[CH:1]\C(CC(C)CC)=[NH:2] ([1,3] hydrogen shift): broken N2–H3; formed C1–H3; ΔE -11.5 kcal/mol

CCC(C)C[C:2](=C=N[CH2:1]C)[NH2:3] → CCC(C)C[C:2]#C/N=[CH:1]/C.[NH3:3] (loss of ammonia): broken C1–H4, C2–N3; formed N3–H4; ΔE 17.7 kcal/mol

CCSC=[C:2]=[S:3].COCC[OH:1] → CCS/C=[C:2](\[O:1]CCOC)[SH:3] (addition): broken O1–H4; formed O1–C2, H4–S3; ΔE -15.7 kcal/mol

CCS[CH:3]=[C:4]=S.C[O:1][CH2:2]CO → CCS[CH:3]([O:1]C)[C:4](=S)[CH2:2]CO (two become one): broken O1–C2; formed O1–C3, C2–C4; ΔE -26.1 kcal/mol